[1,5] hydrogen shift: 7 computed examples (gas phase, electronic energies; closed-shell steps only; from a machine-learned potential, ±2 kJ/mol)

barrier in kJ/mol
C/N=N/C(=S)C1=CN1 → C/N=N/C(S)=C1C=N\1: 79
C/C(Cl)=C(/N)C(Cl)=C=N → C=C(Cl)/C(N)=C(/Cl)C=N: 134
C=C/C(OC)=C(/C)CC → C/C=C(C)\C(=C/C)OC: 172
C=C/C=C(/C)S → C/C=C/C(C)=S: 206
NC1=C(S)CC1=O → NC1=C(O)CC1=S: 217
C=C=C1SCN=C1N → C=Cc1scnc1N: 301
CC#CC1=C(C)OCC1C → C=C=C=C1[C@@H](C)CO[C@@H]1C: 323